Isomers, calculated energies in kcal/mol (electronic energies, gas phase; best shapes found; from a machine-learned potential, ±0.9 kcal/mol)

isomer,energy
O=C1NCCC(SS)S1,0
NCCC1SSC(=O)S1,9
NCCC(=S)SSC=O,24

---

isomer,energy
NC(=O)C1(ON=O)C=CC=NC1=O,0
NC(=O)c1cccnc1O[N+](=O)[O-],4
N/C(O[N+](=O)[O-])=C1\C=CC=NC1=O,36
O=C1N[N+]([O-])(O)Oc2ncccc21,38